Loss of carbon monoxide, calculated (gas phase, no zero-point energy; products apart; closed-shell steps only; from a machine-learned potential)

barrier, reaction energy in kcal/mol
C[Si](C)(C)C(=O)CC(=O)Br | C[Si](C)(C)C(=O)CBr.[C-]#[O+] | 80 ± 1 | 10 ± 1
O=CCC(=O)C=O | O=CC[C]O.[C-]#[O+] | 64 ± 1 | 51 ± 1
C=C(C)C(=O)CC=O | C=C(C)C(=C)O.[C-]#[O+] | 45 ± 1 | 9 ± 1
O=C([SiH3])CC(=O)C(F)(F)F | O=C(C[SiH3])C(F)(F)F.[C-]#[O+] | 42 ± 1 | -7 ± 1
N=NC(=O)C=O | NN=C=O.[C-]#[O+] | 29 ± 1 | -18 ± 1
O=CCC(=O)CCl | C=C(O)CCl.[C-]#[O+] | 43 ± 1 | 8 ± 1
O=C([SiH3])CC(=O)CCO | C=C(CCO)O[SiH3].[C-]#[O+] | 24 ± 1 | -15 ± 1
CS(=O)(=O)C(=O)CC=O | C=C(O)S(C)(=O)=O.[C-]#[O+] | 40 ± 1 | 5 ± 1
C[C@@H](C(=O)[Si@](C)(N)O)[SiH](C)C | C[C@H]([SiH](C)C)[Si@](C)(N)O.[C-]#[O+] | 57 ± 1 | 0 ± 1
O=CCC(=O)c1ccco1 | C=C(O)c1ccco1.[C-]#[O+] | 44 ± 1 | 9 ± 1
NCC(=O)CC=O | C=C(O)CN.[C-]#[O+] | 45 ± 1 | 7 ± 1
CP(C)C(=O)CC(=O)S(C)(=O)=O | CP(C)C(=O)CS(C)(=O)=O.[C-]#[O+] | 69 ± 2 | -2 ± 1